Calculated reactions (gas phase, electronic energies)

product, barrier (kJ/mol)

Reactions of N[C@@]12CS[C@@H](O1)C2=O
NC1(C(=O)C=O)CS1	72 ± 2
NC(=C=O)CSC=O	140 ± 2
NC(=O)CSC=C=O	143 ± 9